Lowest calculated barriers found (electronic energies, gas phase; products in contact; ±1.6 kJ/mol)

{
 "reactant": "CC(=O)OCC(=O)O[O-]",
 "reactions_kj_mol": [
  {
   "product": "CC(=O)[O-].O=C1COO1",
   "barrier": 79,
   "reaction_energy": 3
  },
  {
   "product": "CC(=O)OCC1([O-])OO1",
   "barrier": 85,
   "reaction_energy": 34,
   "type": "ring closure (ring of 3)"
  },
  {
   "product": "CC(=O)O/C=C(\\[O-])OO",
   "barrier": 89,
   "reaction_energy": 37,
   "type": "[1,4] hydrogen shift"
  },
  {
   "product": "CC(=O)O/C=C(/[O-])OO",
   "barrier": 110,
   "reaction_energy": 39,
   "type": "[1,4] hydrogen shift"
  },
  {
   "product": "CC1(O)OC=C(O[O-])O1",
   "barrier": 272,
   "reaction_energy": 173
  }
 ]
}